Isomers by computed energy, eV (gas phase, no zero-point energy; best shapes found; ±0.03 eV)

CC1C(=O)CSSC1=S < C/C=C1\SSCC(=O)S1 < C/C=C1\SSC=C(O)S1 < C=C[C@]12SSC[C@@]1(O)S2 < C=CC(=S)SC(=O)CS < CCC(=S)SC(=O)C=S < C/C=C(/S)SSC=C=O < C/C=C(\S)SC(=O)C=S
0.00, 0.25, 0.81, 0.97, 1.10, 1.19, 1.22, 1.26

---

C=CN1C[SiH]1N < C/C=N/C[Si-]=[NH2+] < C=CNC[Si-]=[NH2+] < C/C=[NH+]\C=[Si-]\N
0.00, 0.19, 0.44, 1.05

---

C=N/C(=N\C(C)O)NCC < C=CO/N=C(\NC)NCC < CC/N=C(/NC)N1OC1C < CCN/C(=N/C)N1OC1C < C=CN(O)/C(=N\C)NCC
0.00, 1.69, 1.81, 1.83, 1.86

---

C/C(F)=C/C=C(/C)C=N < C=C(F)/C=C/C(C)=C\N < C=C(F)/C=C\C(C)=C\N < C=C(F)[C@H]1C=C(C)[C@H]1N
0.00, 0.10, 0.35, 0.79

---

CC1CCN=CCO1 < [C-]#[N+]CCC(C)OC < C=NCCOC(=C)C < C=CN1CCC(C)O1 < CC1CCN[C]CO1
0.00, 0.58, 0.74, 1.36, 1.40

---

CCC(C)C(=N)OC < CC/C(C)=C(/N)OC < CCC(C)(C=N)OC
0.00, 0.62, 0.67